Calculated barriers (gas phase, no zero-point energy; relative to separate molecules)

C1=[C:1]2SN2N1.CCC(=O)C#[N:2]>>CCC([O-])=C=[N:2][C:1]12C=[NH+]N1S2
formed C1–N2
barrier 21 ± 2 kcal/mol

C1=[C:2]2SN2[NH:1]1.CC[C:3](C#N)=[O:4]>>CC[C@:3](C#N)([C@@:2]12C=[N:1]N1S2)[OH:4]
broken N1–H5; formed C2–C3, H5–O4
barrier 21 ± 1 kcal/mol

CCC(=O)[C:4]#[N:5].N1[CH:1]=C2[N:2]1[S:3]2>>CCC(=O)[C:4]1=[N:5][CH:1]2N[N:2]=C2[S:3]1
broken N2–S3; formed C1–N5, S3–C4
barrier 29 ± 2 kcal/mol

C1=C2SN2[NH:1]1.CC[C:2](C#N)=[O:3]>>CC[C:2](C#N)([N:1]1C=C2SN21)[OH:3]
broken N1–H4; formed N1–C2, H4–O3
barrier 39 ± 1 kcal/mol

C[CH2:1]C1=C(N=[S:2])CC1>>C/[CH:1]=C1\CC\C1=N\[SH:2]
broken C1–H3; formed S2–H3
barrier 18 ± 2 kcal/mol

CCC1=C(N=S)[CH2:1][CH2:2]1>>CCC(C(N=S)=[CH2:1])=[CH2:2]
broken C1–C2
barrier 37 ± 2 kcal/mol

C[CH2:1][C:2]1=C(N=[S:3])CC1>>C[C@H:1]1[C@H:2]2CCC2=N[S:3]1
broken C1–H4; formed C1–S3, C2–H4
barrier 49 ± 2 kcal/mol

CCC1=C(N=[S:1])C[CH2:2]1>>CCC1=[CH:2]C/C1=N\[SH:1]
broken C2–H3; formed S1–H3
barrier 54 ± 2 kcal/mol

CS/C(=[N:1]\C)[O:2][SiH3:3]>>CSC([N:1](C)[SiH3:3])=[O:2]
broken O2–Si3; formed N1–Si3
barrier 8 ± 1 kcal/mol

[SiH3]O/C(=N/[CH3:1])[S:2][CH3:3]>>[CH4:3].[SiH3]OC(N=[CH2:1])=[S:2]
broken C1–H4, S2–C3; formed C3–H4
barrier 72 ± 1 kcal/mol

C/N=[C:1](/O[SiH3:2])[S:3]C>>C/N=[C-:1]/[O+]=[SiH2:2].C[SH:3]
broken C1–S3, Si2–H4; formed S3–H4
barrier 73 ± 1 kcal/mol

C/N=C(/O[SiH3:1])S[CH3:2]>>C/N=C1/O[SiH2:1][CH2:2]S1.[H:3][H:4]
broken Si1–H3, C2–H4; formed Si1–C2, H3–H4
barrier 75 ± 1 kcal/mol

CS/[C:2](=[N:1]\C)[O:3][SiH3:4]>>CS[C:2][N:1](C)[SiH2:4][OH:3]
broken C2–O3, Si4–H5; formed N1–Si4, O3–H5
barrier 80 ± 1 kcal/mol

OC[NH:4][O:3][CH2:2][NH2:1]>>OC[NH2+:4][O-:3].[NH:1]=[CH2:2]
broken N1–H5, C2–O3; formed N4–H5
barrier 37 ± 1 kcal/mol

NCO[NH:1][CH2:2][OH:3]>>NCO[N:1]=[CH2:2].[OH2:3]
broken N1–H4, C2–O3; formed O3–H4
barrier 59 ± 1 kcal/mol

NC[O:1][NH:2][CH2:3]O>>NC[OH:1].O[CH:3]=[NH:2]
broken O1–N2, C3–H4; formed O1–H4
barrier 71 ± 1 kcal/mol

NCO[NH:1][CH2:2][OH:3]>>NCO[NH2:1].[CH2:2]=[O:3]
broken N1–C2, O3–H4; formed N1–H4
barrier 81 ± 1 kcal/mol